Calculated relative energies of isomers, kcal/mol (gas phase, no zero-point energy; best shapes found; ±0.8 kcal/mol)

C=N/C=C(\C)P(C)N(C)OC < CON(C)P(C)C1(C)CC1=N < CON(C)P(C)/C(C)=C1\CN1 < CON(C)P(C)[C@]1(C)[C@@H]2CN21
0.0, 13.5, 19.7, 28.9

CC(=C=O)C(=O)Br < COC(Br)=C=C=O < COC#CC(=O)Br
0.0, 43.3, 49.8